Calculated reaction energies (electronic energies, gas phase; products apart; closed-shell steps only)

product, reaction energy (kcal/mol)

**COC1[C@H]2C[C@H]12**
C=C/C=C/OC	-28.8 ± 0.2
C1=CCC1.C=O	-2.9 ± 0.3  (loss of formaldehyde)
CO[C]C1CC1	+20.2 ± 0.3
[CH2-]/[O+]=C/C1CC1	+32.6 ± 0.2
COC1C=CC1	-14.1 ± 0.2
**CC(=O)N[C@H]1[C@@H]2[C@H](CN)[C@H]12**
CC(=O)N/C=C1\CC1CN	-13.8 ± 0.7
CC(=O)N[C@H]1[C@@H]2[C-](C[NH3+])[C@H]12	+66.3 ± 0.7  ([1,3] hydrogen shift)
CC(=O)/N=C/[C@H]1C[C@H]1CN	-17.3 ± 0.7
**C[C@H](N(C)S)[C@]1(O)CO1**
CC(C(=O)CO)N(C)S	-19.3 ± 0.6
C[C@@H]([C@@H](O)C=O)N(C)S	-15.3 ± 0.6
COC(=O)C(C)N(C)S	-29.2 ± 0.6
**CCC/C(=N\C)C(C)=O**
C=C.C=C(NC)C(C)=O	+25.5 ± 0.6  (loss of ethylene)
C=NC(=C)C(C)=O.CC	+24.9 ± 0.6  (loss of ethane)
C/N=C1\CCCC1(C)O	-5.4 ± 0.6
[CH2-][N+]1=C(CCC)C1(C)O	+62.9 ± 0.6
**C=C[C@@H]1[C@H]2[C@H](CC(C)=O)[C@@H]12**
C=C/C=C/C=C\CC(C)=O	-32.2 ± 0.4
C/C=C\C1=CC1CC(C)=O	-0.2 ± 0.4
**N[C@@H]1[C@H]2[C@H](C(F)F)[C@@H]12**
N[C][C@H]1C[C@@H]1C(F)F	+6.8 ± 0.6
N=C[C@H]1C[C@@H]1C(F)F	-25.1 ± 0.6
N/C=C1\CC1C(F)F	-12.3 ± 0.6
[NH3+][C@H]1[C-]2[C@@H]1[C@@H]2C(F)F	+62.4 ± 0.6  ([1,3] hydrogen shift)